Dissociation, calculated barrier and reaction energy (gas phase, electronic energies; products in contact; closed-shell steps only; machine-learned potential)

(barrier, reaction energy; kcal/mol)
CNC(Cl)(Br)CCO → C/[NH+]=C(\Cl)CCO.[Br-]: 12.5 ± 0.6, -1.6 ± 0.6
CSCO → C=[OH+].C[S-]: 74.7 ± 2.0, 73.7 ± 2.0
CC/C(N)=C(\C)C(C)Cl → C/C=C(\C)C(=[NH2+])CC.[Cl-]: 10.6 ± 0.7, 5.9 ± 0.6
CN(P)OC(C=S)CS → C[N+]#[PH2].[O-]C(C=S)CS: 52.6 ± 2.1, 52.1 ± 2.1
C=C(O)C(N)Br → C=C(O)C=[NH2+].[Br-]: 13.0 ± 0.4, 3.1 ± 0.4
CCC(C)C(=S)NO → CCC(C)C#[S+].[NH-]O: 86.5 ± 2.1, 85.0 ± 2.1
CCC(C)(C)OC(N)Br → CCC(C)(C)OC=[NH2+].[Br-]: 6.9 ± 0.7, 0.8 ± 0.7
CO[C@H]([SiH3])[C@@](C)(N)C(=O)N=S → COC([SiH3])C(C)=[NH2+].O=C=N[S-]: 14.8 ± 2.1, -10.4 ± 2.1
NNC(F)(OC=S)OCO → N/[NH+]=C(/F)OCO.O=C[S-]: 17.2 ± 0.7, 16.5 ± 0.7
CSC(C#N)C=S(C)(=O)[O-] → CS/C=C\S(C)(=O)=O.[C-]#N: 23.0 ± 0.7, 10.4 ± 0.7
BCN(C)C(F)ON → BC/[N+](C)=C\F.N[O-]: 68.6 ± 2.1, 66.7 ± 2.1
C=C=CC(N)(Br)C=C → C=C=CC(=[NH2+])C=C.[Br-]: 16.0 ± 0.6, 3.5 ± 0.6